Computed reactions, easiest found (gas phase, electronic energies; ±2 kJ/mol)

CC(=O)/N=C\C=O
- CC1=N[C@H]2O[C@H]2O1: activation energy 111 kJ/mol; reaction energy 32 kJ/mol
- CC1=NCC(=O)O1: activation energy 141 kJ/mol; reaction energy -117 kJ/mol
- C/C(O)=N/C=C=O: activation energy 168 kJ/mol; reaction energy 28 kJ/mol  ([1,5] hydrogen shift)
- C=C1N=CC(O)O1: activation energy 232 kJ/mol; reaction energy 10 kJ/mol
- C=C(O)/N=C\C=O: activation energy 288 kJ/mol; reaction energy 66 kJ/mol  ([1,3] hydrogen shift)
- CC(=O)N=C=CO: activation energy 302 kJ/mol; reaction energy 85 kJ/mol  ([1,3] hydrogen shift)
- O=C1CC(O)C=N1: activation energy 342 kJ/mol; reaction energy -39 kJ/mol